[1,3] hydrogen shift, calculated barrier and reaction energy (gas phase, electronic energies; closed-shell steps only; machine-learned potential)

(barrier, reaction energy; kcal/mol)
C=C1CCCC1C(=O)Br | C=C1CCC/C1=C(/O)Br | 75.4 ± 0.6 | +15.2 ± 0.6
CC(=O)C(F)=S | C=C(O)C(F)=S | 69.8 ± 0.5 | +1.3 ± 0.4
CCC(N)=C=C(OC)ON | CCC(=N)/C=C(/OC)ON | 41.8 ± 0.7 | -20.8 ± 0.7
CCSC(N)=C=NC | CC[SH+]C([NH-])=C=NC | 67.3 ± 0.6 | +58.3 ± 0.6
N#CN(C=S)C(=O)CCN | N#CN(C=S)/C(O)=C/CN | 74.1 ± 0.7 | +11.4 ± 0.7
COCC(=N)C(C)(N)O | [CH2-]C([NH3+])(O)C(=N)COC | 69.3 ± 0.6 | +61.6 ± 0.6
C=C[C@](N)(CC)[C@@H](C)F | C=[C-][C@]([NH3+])(CC)[C@@H](C)F | 68.2 ± 0.6 | +66.7 ± 0.6
C/C=N/OCBr | C=CNOCBr | 70.1 ± 0.4 | +13.8 ± 0.4
O=C1COCCON1 | OC1=COCCON1 | 68.8 ± 0.6 | +22.7 ± 0.6
CNC(=O)OOC | C/N=C(/O)OOC | 52.3 ± 0.5 | +20.2 ± 0.5
CC1=NC(=S)C([SiH3])N(C)CO1 | CC1=NC(S)=C([SiH3])N(C)CO1 | 47.7 ± 0.8 | +1.4 ± 0.8
C/N=C1/BCOCO1 | CNC1=BCOCO1 | 73.8 ± 0.6 | +51.9 ± 2.1
C/C(N)=C\C(C)(S)CCl | CC(=N)CC(C)(S)CCl | 60.7 ± 0.6 | -9.5 ± 0.6
COC1=CCC(C(N)=O)C1=N | COC1=CCC(C(N)=O)=C1N | 74.2 ± 0.8 | 0.0 ± 0.8
NO/C(=C\S)CN=C=NO | NO/C(=C\S)C/N=C/N=O | 71.9 ± 2.1 | +6.0 ± 0.7
CNC(C)N=C=S | CN/C(C)=N/C=S | 58.6 ± 0.5 | +5.3 ± 0.5
O=C1CC(Cl)=CS1 | Oc1cc(Cl)cs1 | 71.2 ± 0.5 | +4.5 ± 0.5
COC1OC(C)(C)N(N)C1=S | COC1=C(S)N(N)C(C)(C)O1 | 76.8 ± 0.8 | +23.5 ± 0.8
NC1=NC2=NCC(C2)O1 | N=C1NC2=NCC(C2)O1 | 55.8 ± 0.6 | +6.3 ± 0.6
CC(N)=C=CN(N)[SiH2]Br | CC(=N)/C=C\N(N)[SiH2]Br | 53.9 ± 0.6 | -18.4 ± 0.6
OC1=NC(Cl)CP1O | O=C1NC(Cl)CP1O | 39.2 ± 0.6 | -10.8 ± 0.6
CC(=O)C1(N)[SiH2]SCNC1=N | CC(=O)C1(N)[SiH2]SCN=C1N | 45.9 ± 0.8 | -0.8 ± 0.8
COC1C[SiH2]CC1=N | COC1C[SiH2]C=C1N | 67.4 ± 0.6 | -4.3 ± 0.6
C=CC(=O)C(O)CCl | C=C/C(O)=C(\O)CCl | 72.7 ± 0.6 | +7.4 ± 0.6
CC[C@H](C)[C@H](F)C(N)=S | CCC(C)/C(F)=C(/[NH3+])[S-] | 84.9 ± 0.6 | +38.0 ± 0.6